Calculated reaction path (gas phase, no zero-point energy; machine-learned potential, ±0.7 kcal/mol)

C/C(O)=C(\C)N(C)CCCl → C/N=C(\C)C(C)O.C=CCl

Reactant (Å):
C -2.44 -1.62 0.11
C -1.04 -1.17 0.32
O -0.46 -1.83 1.36
C -0.35 -0.26 -0.38
C -0.87 0.55 -1.53
N 1.02 -0.07 0.04
C 1.98 -0.62 -0.92
C 1.35 1.31 0.37
C 0.54 1.84 1.52
Cl 0.95 1.00 3.05
H -2.92 -1.10 -0.72
H -2.46 -2.69 -0.09
H -3.02 -1.45 1.02
H 0.42 -1.41 1.45
H -0.21 0.46 -2.40
H -0.93 1.61 -1.29
H -1.86 0.23 -1.83
H 1.72 -1.66 -1.11
H 2.98 -0.57 -0.49
H 1.98 -0.08 -1.87
H 1.20 1.99 -0.49
H 2.41 1.35 0.63
H -0.53 1.68 1.36
H 0.74 2.89 1.68

Transition state (Å), 57.9 kcal/mol above it:
C -2.32 -1.06 0.70
C -0.85 -0.89 0.54
O -0.13 -1.64 1.41
C -0.16 -0.50 -0.64
C -0.84 0.27 -1.73
N 1.15 -0.59 -0.51
C 1.99 -0.13 -1.61
C 1.52 1.13 1.05
C 0.25 1.36 1.58
Cl -0.02 1.02 3.29
H -2.88 -0.31 0.14
H -2.63 -2.05 0.35
H -2.58 -0.98 1.75
H 0.78 -1.62 1.05
H -0.48 -0.05 -2.71
H -0.63 1.34 -1.64
H -1.92 0.14 -1.71
H 1.97 -0.87 -2.42
H 3.01 -0.05 -1.26
H 1.68 0.83 -2.03
H 1.86 1.72 0.22
H 2.24 0.53 1.59
H -0.53 0.47 1.03
H -0.26 2.28 1.30

Product (Å), at 14.0 kcal/mol:
C -1.62 -2.18 0.62
C -0.56 -1.12 0.87
O 0.55 -1.68 1.53
C -0.13 -0.48 -0.44
C -1.14 0.35 -1.17
N 1.07 -0.69 -0.81
C 1.52 -0.08 -2.05
C 1.40 1.77 1.46
C 0.53 2.75 1.27
Cl -1.10 2.68 1.85
H -2.51 -1.76 0.14
H -1.21 -2.96 -0.02
H -1.92 -2.62 1.56
H 1.26 -1.65 0.87
H -1.43 -0.14 -2.11
H -0.72 1.32 -1.42
H -2.03 0.51 -0.57
H 0.86 -0.31 -2.89
H 2.52 -0.45 -2.28
H 1.57 1.01 -1.95
H 2.40 1.88 1.07
H 1.16 0.86 1.99
H -0.98 -0.33 1.49
H 0.74 3.67 0.74

Bond lengths, start to saddle to product (Å; atoms in order): N6-C8 1.45, 2.36, 3.37; C9-H23 1.09, 1.30, 3.44; C2-H23 3.08, 1.48, 1.10